Calculated relative energies of isomers, eV (electronic energies, gas phase; best shapes found; machine-learned potential)

isomer,energy
NC(N=O)NS,0.00
N=[SH]O/N=C\N,0.33 ± 0.02
NC(N=[SH+])N[O-],0.63 ± 0.02

---

isomer,energy
CCNCOC(=O)F,0.00
OC1(F)CCNCO1,0.03 ± 0.02
O=C(F)CCNCO,0.26 ± 0.02
C=NCCC(O)(O)F,0.40 ± 0.02
OCNC/C=C(\O)F,1.32 ± 0.02

---

isomer,energy
NN=C=CC1=NC=NC1,0.00
[C-]#[N+]CC(=N)C=C=NN,0.98 ± 0.03
[C-]#[N+]CC1=NC1/C=N/N,1.62 ± 0.03
N=C(C=C=NN)C1C=N1,1.76 ± 0.03

---

isomer,energy
C/C(O)=[N+](\[S-])COC#CO,0.00
C=C(O)N(S)COC#CO,0.21 ± 0.03
C=C(O)N([S-])COC=C=[OH+],0.77 ± 0.09